Easiest reactions found, calculated (gas phase, electronic energies; products apart; closed-shell steps only; machine-learned potential, ±0.03 eV)

# C=NC(C)C(=C)C(=C)O
- C=C1C(=O)CCNC1C: barrier 1.39 eV; ΔE -0.94 eV
- C#N.C=C(O)/C(C)=C/C: barrier 2.08 eV; ΔE +0.11 eV  (loss of hydrogen cyanide)
- C#N.C=C(O)/C(C)=C\C: barrier 2.08 eV; ΔE +0.23 eV  (loss of hydrogen cyanide)
- C=NC(C)C(=C)C(C)=O: barrier 2.65 eV; ΔE -0.26 eV  ([1,3] hydrogen shift)
- C#CC(=C)O.C/C=N/C: barrier 3.14 eV; ΔE +1.70 eV

---

# C#CON(C)C(C)O
- C=C=O.C=NC(C)O: barrier 0.71 eV; ΔE -2.21 eV  (loss of ketene)
- C/N=C(\C)O.C=C=O: barrier 0.74 eV; ΔE -2.77 eV  (loss of ketene)

---

# c1cc(C2OCOO2)ccn1
- O=CO.O=Cc1ccncc1: barrier 2.00 eV; ΔE -2.88 eV  (loss of formic acid)